Computed barriers and reaction energies (electronic energies, gas phase; relative to separate molecules; from a machine-learned potential, ±0.8 kcal/mol)

reactant: CCOP[OH:1].ClC1CN[C:3]1=[S:2]
product: CCOP[O:1][C@@:3]1([SH:2])NC[C@@H]1Cl
bonds: broken O1-H4; formed O1-C3, H4-S2
barrier: 30.8 kcal/mol
reaction energy: -1.4 kcal/mol

reactant: CCO[PH:1]O.S=[C:2]1C(Cl)C[NH:3]1
product: CCO[P:1](O)[C@:2]1([S-])[C@@H](Cl)C[NH2+:3]1
bonds: broken P1-H4; formed P1-C2, H4-N3
barrier: 56.5 kcal/mol
reaction energy: -7.2 kcal/mol